Computed reactions, easiest found (gas phase, no zero-point energy; products apart; closed-shell steps only)

# CS/C(C)=C\C(C)C

| product | barrier (kcal/mol) | reaction energy (kcal/mol) | kind |
|---|---|---|---|
| CC(C)C1SC1(C)C | 68.6 ± 2.1 | -7.3 ± 0.6 |  |
| C.CC(=S)C=C(C)C | 68.8 ± 0.6 | +13.2 ± 0.6 | loss of methane |
| C=C=CC(C)C.CS | 84.4 ± 0.6 | +37.0 ± 0.6 | loss of methanethiol |

# CP1CCO/C(=C/O)SN1

| product | barrier (kcal/mol) | reaction energy (kcal/mol) | kind |
|---|---|---|---|
| CP1CCO/C(=C/[O-])[SH+]N1 | 45.9 ± 0.7 | +34.9 ± 0.7 | [1,4] hydrogen shift |
| C=CP(C)NSC(=O)CO | 53.2 ± 0.7 | -5.8 ± 0.7 |  |
| C=CP(C)NS/C(O)=C\O | 62.4 ± 0.7 | +10.5 ± 0.7 |  |
| CP1CCOC2(CO)SN12 | 75.0 ± 0.7 | +6.0 ± 0.7 |  |
| CP1CC[OH+]/C(=[C-]/O)SN1 | 79.2 ± 0.7 | +78.8 ± 0.7 | [1,3] hydrogen shift |

# C#CC(C)(C)OC(C)(C)N

| product | barrier (kcal/mol) | reaction energy (kcal/mol) | kind |
|---|---|---|---|
| CC(C)=C=COC(C)(C)N | 62.3 ± 0.7 | -5.2 ± 0.7 | [1,3] shift of a group |